Lowest calculated barriers found (gas phase, no zero-point energy; products apart; machine-learned potential)

**C=C(C)C1=NOC1**
* C=C(C)C(=C)N=O, ΔE +6.5 ± 2.1 kcal/mol   activation energy 38.0 ± 0.5 kcal/mol
* C=C(C)C#N.C=O, ΔE -30.9 ± 0.5 kcal/mol   activation energy 39.6 ± 2.1 kcal/mol
* CC1=C2CON2C1, ΔE +48.7 ± 0.5 kcal/mol   activation energy 58.5 ± 0.5 kcal/mol